Calculated relative energies of isomers, kJ/mol (electronic energies, gas phase; best shapes found; ±2 kJ/mol)

isomer,energy
CC(=O)c1ccc(CC(=O)O)cc1,0
O=CCc1ccc(CC(=O)O)cc1,37
O=C(O)Cc1ccc(C2CO2)cc1,125
O=C/C=C1/C=CC(CC(=O)O)=CC1,139

---

isomer,energy
CCCC(=O)N/C=C\C=O,0
CCCC1=NCC(=O)CO1,64
CCCC(=O)N=C=CCO,150
CCCC(=O)/N=C\C1CO1,171

---

isomer,energy
CC1=C(Br)C(=N)CCO1,0
C=CC(=N)C(Br)C(C)=O,35
C/C(=C\Br)OCCC#N,47
CCO/C(C)=C(/Br)C#N,53
C=C=C(Br)C(=N)CCO,132
CC12NC(=C1Br)CCO2,282

---

isomer,energy
CC1(O)N=CC(=O)O1,0
CC(=O)/N=C\C(=O)O,17
C=C1N=CC(O)(O)O1,84
C=C(O)/N=C\C(=O)O,96
CC1=N[C@@H]2O[C@]2(O)O1,126
O=C(O)C/N=C1\CO1,161